Computed reactions, easiest found (gas phase, no zero-point energy; relative to separate molecules; from a machine-learned potential)

# CCSSN(Br)C#CF
→ CCSSN=C=C(F)Br: barrier 108 ± 9 kJ/mol, ΔE -179 ± 3 kJ/mol  ([1,3] shift of a group)
→ CCSSC(F)=C=NBr: barrier 117 ± 3 kJ/mol, ΔE -156 ± 3 kJ/mol  ([1,3] shift of a group)
→ FC1[C]N(Br)SSCC1: barrier 197 ± 9 kJ/mol, ΔE -116 ± 3 kJ/mol

# O=C1CN2CCN12
→ C=NCCN=C=O: barrier 104 ± 9 kJ/mol, ΔE -205 ± 2 kJ/mol

# C=CC(Cl)N=C.C=CN(C)C=C
→ C=C/C(Cl)=N/CC(C)N(C)C=C: barrier 112 ± 4 kJ/mol, ΔE -125 ± 4 kJ/mol  (addition)
→ C=CN(C)CCC(=C)C(Cl)N=C: barrier 426 ± 4 kJ/mol, ΔE -87 ± 4 kJ/mol  (addition)